Isomers, calculated energies in eV (gas phase, no zero-point energy; best shapes found; from a machine-learned potential, ±0.03 eV)

CC(=O)O/N=C/Cl  0.00
CC(=O)/C(Cl)=N\O  0.26
C/C(O)=C(\Cl)N=O  0.81
CC(=O)/[N+]([O-])=C\Cl  0.93
CC(=O)C(Cl)N=O  1.02

C/C(CO)=N/C(=O)C(Cl)CF  0.00
C=C(C)N(O)C(=O)C(Cl)CF  1.36
C=C1CO[C@@H]([C@H](Cl)CF)N1O  2.03
CC(C)=[N+](O)/C([O-])=C(\Cl)CF  2.26

C=NC(=O)CNC  0.00
CN1CC(=O)N1C  0.65
C=NN(C)CC=O  1.06

CPCC(C)(C=N)CSN  0.00
C=C(C)[C@H](N)[C@@H](PC)SN  0.24
CP[C@@H]1[C@@H](N)[C@@]1(C)CSN  0.35

C=NCCC1=NC(N)OCC1  0.00
C=NCCC(=C/CO)/N=C/N  0.42
C=NCCC1(/N=C/N)CCO1  0.55
C=NCC/C(CC=O)=N/CN  0.56
C=NCC/C(=N/[C]N)OCC  1.50

CN1CN=C(OCSN)C1  0.00
C/N=C/C1NCNSCO1  0.58
C=NC(/C=N/C)OCSN  1.01
C=N/C(=C\NC)OCSN  1.02